Calculated relative energies of isomers, kcal/mol (gas phase, no zero-point energy; best shapes found; machine-learned potential)

C=C(CC(C)(O)CC)C(=O)Cl  0.0
CC[C@]1(C)C[C@@](C)(C(=O)Cl)O1  4.2 ± 0.8
CCC(C)(CCl)OC(C)=C=O  28.8 ± 0.8

C=C[C@@H](C/C=N/C)[C@H](C)Br  0.0
C=C1[C@H](NC)C[C@H]1[C@H](C)Br  9.1 ± 0.7
C#C[C@@H](CC[C@H](C)Br)NC  18.7 ± 0.7

C=C(CC)C(C)C  0.0
CC(C)C1(C)CC1  5.0 ± 0.3
CCC1CC1(C)C  5.3 ± 0.3
CC[C@]1(C)C[C@H]1C  5.7 ± 0.3

COc1ccc(C2CCC2=O)cc1  0.0
COc1ccc(C2(C=O)CC2)cc1  4.9 ± 0.5
COc1ccc([C@H]2C[C@H]2C=O)cc1  6.5 ± 0.5

C=C[C@H]1C[C@@]1(Cl)/N=C(/C)N  0.0
C=C=CC/C(Cl)=N/C(C)N  11.0 ± 0.7
C#CCN(C(=C)Cl)C(C)N  30.1 ± 0.7

C[C@H]1C[C@H](O)SCO1  0.0
CC(C)OCSC=O  4.9 ± 0.6
COC(C)CC(O)=S  5.5 ± 0.6
CC(CC=O)OCS  13.4 ± 0.6